Loss of chloromethane: 10 computed examples (gas phase, no zero-point energy; products apart; closed-shell steps only; from a machine-learned potential)

(barrier, reaction energy; kcal/mol)
C=C(C)C(P)CCl → C=C(C)C=P.CCl: 78.3 ± 2.1, 18.9 ± 0.5
CC[C@@H](C)S[C@H](S)CCl → CCC(C)SC=S.CCl: 79.5 ± 2.1, 16.3 ± 0.6
OCCCl → C=O.CCl: 91.8 ± 2.0, 20.9 ± 0.3
OC(C[SiH3])CCl → CCl.O=CC[SiH3]: 92.3 ± 0.4, 15.3 ± 0.4
CCC(O)CCl → CCC=O.CCl: 93.5 ± 0.4, 15.5 ± 0.4
OCCCCl → C=CO.CCl: 94.8 ± 2.0, 21.8 ± 0.3
C#CC(O)CCl → C#CC=O.CCl: 97.0 ± 0.4, 17.1 ± 0.4
COCCC(O)CCl → CCl.COCCC=O: 97.6 ± 0.6, 17.1 ± 0.6
N#Cc1ccc(CC(O)CCl)cc1 → CCl.N#Cc1ccc(/C=C/O)cc1: 106.4 ± 0.9, 22.2 ± 0.9
OC(CCl)CBr → CCl.O=CCBr: 112.5 ± 0.4, 19.1 ± 0.4